Isomers by computed energy, kcal/mol (gas phase, no zero-point energy; best shapes found; ±0.5 kcal/mol)

isomer,energy
COC1COC1=N,0.0
COC(=C=N)CO,15.7
COC1(CO)C=N1,24.3

isomer,energy
CC(F)(Cl)CCl,0.0
CCC(F)(Cl)Cl,3.6
CC(Cl)(Cl)CF,5.2